Calculated reaction energies (gas phase, electronic energies; relative to separate molecules; products apart, ions in contact; closed-shell steps only; machine-learned potential)

reaction, reaction energy (eV)
COCS/C(OC)=C(/O)Br>>COCSC(OC)C(=O)Br,-0.67 ± 0.03
COCS/C(OC)=C(/O)Br>>Br.COCSC(=C=O)OC,0.96 ± 0.03
CCN1C=C1.CPCOC=S>>CC/N=C/C=[PH](C)COC=S,-2.78 ± 0.03
C=C(C)C(N)(CC)CN>>C=C.CC(C)=C(N)CN,0.97 ± 0.03
C=C(C)C(N)(CC)CN>>C=C(C)C([NH3+])([CH-]N)CC,2.83 ± 0.03
C=C(C)C(N)(CC)CN>>CC[C@@]1(CN)NC[C@@H]1C,0.43 ± 0.03
C=C(C)C(N)(CC)CN>>CC1(C)CCC1(N)CN,0.06 ± 0.03
C=C(C)C(N)(CC)CN>>C=C(C)C(N)CC.C=N,0.99 ± 0.03
C=C(C)C(N)(CC)CN>>C=CC.CCC(=N)CN,0.75 ± 0.03
C=C(CF)PON>>C=C(CF)P([NH3+])[O-],-2.12 ± 0.02
C=C(CF)PON>>C/C(CF)=P/ON,-0.22 ± 0.02
C=C(CF)PON>>FCC1CNOP1,-0.66 ± 0.02
C=C(CF)PON>>C=C=C.NOPF,0.29 ± 0.02
CC(=O)OCC(C)(O)[OH2+]>>CC1=[O+]C(C)(O)CO1.O,-0.87 ± 0.02
CC(=O)OCC(C)(O)[OH2+]>>CC(=O)[OH+]CC(C)(O)O,0.10 ± 0.02
CC(=O)OCC(C)(O)[OH2+]>>CC(=O)OCC(C)=[OH+].O,-0.38 ± 0.02
CC(=O)OCC(C)(O)[OH2+]>>C=C(O)OCC(C)(O)[OH2+],0.81 ± 0.02
CC(=O)OCC(C)(O)[OH2+]>>CC(=O)O/C=C(/C)[OH2+].O,0.13 ± 0.02
N=NC1(/C=C/SN)CC1>>N#N.NSCC=C1CC1,-1.72 ± 0.03
N=NC1(/C=C/SN)CC1>>NS/C=C/C1=NNCC1,-1.31 ± 0.03
N=NC1(/C=C/SN)CC1>>C=CC(/C=C/SN)=N\N,-0.64 ± 0.03